Computed reactions, easiest found (gas phase, electronic energies; reactants and products apart; closed-shell steps only; machine-learned potential)

From C=CC(=C)OC.FC(F)(F)CBr
- CO/C(C)=C/CC(Br)C(F)(F)F: activation energy 49.1 ± 0.8 kcal/mol; ΔE -24.0 ± 0.8 kcal/mol
- C/C=C(\CC(Br)C(F)(F)F)OC: activation energy 54.6 ± 0.8 kcal/mol; ΔE -23.7 ± 0.8 kcal/mol
- C=C[C@H](C[C@@H](Br)C(F)(F)F)OC: activation energy 88.5 ± 0.8 kcal/mol; ΔE -16.3 ± 0.8 kcal/mol

From C=C(C)/C(=C/O)SCC
- C=C.C=C(C)C(=S)CO: activation energy 58.9 ± 0.7 kcal/mol; ΔE +29.0 ± 0.6 kcal/mol
- C=C(C)C(C=O)SCC: activation energy 66.2 ± 0.6 kcal/mol; ΔE +1.9 ± 0.6 kcal/mol
- C=C(C)C(=S)C=O.CC: activation energy 67.1 ± 0.6 kcal/mol; ΔE +20.4 ± 0.6 kcal/mol

From CS(=O)CBr
- C[S+](O)[CH-]Br: activation energy 48.1 ± 0.3 kcal/mol; ΔE +27.8 ± 0.3 kcal/mol
- [CH2-][S+](O)CBr: activation energy 51.1 ± 0.4 kcal/mol; ΔE +29.7 ± 0.4 kcal/mol
- [CH2-][S+](C)OBr: activation energy 61.7 ± 0.4 kcal/mol; ΔE +54.3 ± 0.4 kcal/mol
- CCS(=O)Br: activation energy 62.0 ± 0.6 kcal/mol; ΔE -13.1 ± 0.3 kcal/mol
- C=S=O.CBr: activation energy 68.0 ± 2.0 kcal/mol; ΔE +13.8 ± 0.3 kcal/mol

From C=P.NCCBr
- CPNCCBr: activation energy 28.0 ± 0.5 kcal/mol; ΔE -33.0 ± 0.4 kcal/mol
- C=[PH](Br)CCN: activation energy 39.0 ± 0.5 kcal/mol; ΔE -18.6 ± 0.4 kcal/mol
- C=PNCCBr.[H][H]: activation energy 52.5 ± 0.4 kcal/mol; ΔE -1.1 ± 0.4 kcal/mol

From C=C=C(SC)/C(O)=C/CN
- C=C1C(SC)=C(O)C1CN: activation energy 36.0 ± 0.7 kcal/mol; ΔE -5.4 ± 0.7 kcal/mol
- C=C=CSC.NCC=C=O: activation energy 101.0 ± 0.7 kcal/mol; ΔE +24.8 ± 0.7 kcal/mol

From CC1(O)CC(F)=N1
- C=C(F)/N=C(\C)O: activation energy 26.5 ± 0.5 kcal/mol; ΔE -9.8 ± 0.5 kcal/mol
- C=C(F)/N=C(/C)O: activation energy 37.1 ± 0.5 kcal/mol; ΔE -10.7 ± 0.5 kcal/mol
- CC(=O)CC(=N)F: activation energy 53.3 ± 0.5 kcal/mol; ΔE -19.0 ± 0.5 kcal/mol
- C=C(C)O.N#CF: activation energy 57.2 ± 0.6 kcal/mol; ΔE +26.4 ± 0.5 kcal/mol